Loss of chloromethane: 4 computed examples (gas phase, no zero-point energy; products apart, ions in contact; closed-shell steps only; from a machine-learned potential)

barrier, reaction energy in kcal/mol
- CC[N+](C)(C)CCl → CC=[N+](C)C.CCl: 76.1 ± 2.1, +1.1 ± 0.5
- CC(S)C(=O)CCl → CC1SC1=O.CCl: 69.6 ± 0.5, +23.7 ± 0.5
- CO[C@H](Cl)[C@@](C)(S)Cl → CC(S)(Cl)C=O.CCl: 73.7 ± 0.6, +7.2 ± 0.6
- CC[N+](C)(C)CCl → C=[N+](C)CC.CCl: 74.2 ± 0.5, +6.7 ± 0.5